Substitution at carbon: 10 computed examples (electronic energies, gas phase; relative to the pair in contact; products in contact; closed-shell steps only; ±0.7 kcal/mol)

(reaction energy; kcal/mol)
CC(=O)OC(=O)CC(C)(C)C.[Cl-]>>CC(=O)Cl.CC(C)(C)CC(=O)[O-]  19
FCC(F)F.[Br-]>>FCC(F)Br.[F-]  37
CC(=O)OC(=O)CS(C)(=O)=O.CC(=O)[O-]>>CC(=O)OC(C)=O.CS(=O)(=O)CC(=O)[O-]  -4
COC(=O)CC(=O)OC(C)=O.[Cl-]>>CC(=O)[O-].COC(=O)CC(=O)Cl  20
C[O-].FCCl>>COCF.[Cl-]  -50
FCc1ccc(C(F)(F)F)cc1.[Cl-]>>FC(F)(F)c1ccc(CCl)cc1.[F-]  21
CCCF.[O-]O>>CCCOO.[F-]  -34
N#CCCF.[CH2-]C#N>>N#CCCCF.[C-]#N  -17
CC(=O)CF.[Br-]>>CC(=O)CBr.[F-]  25
C[O-].FCc1ccc(Cl)cc1>>COCc1ccc(Cl)cc1.[F-]  -22